Computed reactions, easiest found (electronic energies, gas phase; products apart; closed-shell steps only; ±0.8 kcal/mol)

From O=c1cc(B(O)O)[nH]c(=O)[nH]1

| product | barrier (kcal/mol) | reaction energy (kcal/mol) |
|---|---|---|
| O=c1nc(O)cc(B(O)O)[nH]1 | 47 | 14 |
| O=c1cc(B(O)O)nc(O)[nH]1 | 49 | 13 |
| O=c1cc(B(O)O)[nH]c(O)n1 | 51 | 19 |
| O=C1CC(B([O-])O)=[NH+]C(=O)N1 | 57 | 41 |
| O=C1CC(B(O)O)=[NH+]C([O-])=N1 | 88 | 46 |
| O=c1ccn(B(O)O)c(=O)[nH]1 | 89 | -20 |
| O=C1N=CC(B(O)O)C(=O)N1 | 90 | 19 |


From CC(=O)Nc1cc(=O)[nH]c(=O)[nH]1

| product | barrier (kcal/mol) | reaction energy (kcal/mol) |
|---|---|---|
| CC(=O)NC(=N)C=C=O.N=C=O | 65 | 58 |
| C.O=C=Nc1cc(=O)[nH]c(=O)[nH]1 | 86 | 20 |
| CC(=O)NC1=CC(=O)[NH2+]C([O-])=N1 | 89 | 48 |